Loss of methylamine: 6 computed examples (gas phase, no zero-point energy; closed-shell steps only; from a machine-learned potential, ±0.6 kcal/mol)

barrier in kcal/mol
CNCNOCC(C)OC | C=NOCC(C)OC.CN | 54.2
CNN1BC1C | CC1=NB1.CN | 58.9
C=C[C@@H](CNC)[C@@H]1C[C@H]1C | C=CC(=C)[C@@H]1C[C@H]1C.CN | 64.8
CNC(C)(C)C(C)(C)Cl | C=C(C)C(C)(C)Cl.CN | 72.7
CC/C(=C\CCl)CNC | C=C(/C=C/Cl)CC.CN | 76.0
C=C(C)C(O)(F)CN | C=C(C)C(=O)F.CN | 89.1